Lowest calculated barriers found (electronic energies, gas phase; relative to separate molecules; products apart, ions in contact; closed-shell steps only; ±2 kJ/mol)

CNC1(F)CC=CC1

| product | reaction energy (kJ/mol) | barrier (kJ/mol) | kind |
|---|---|---|---|
| CN=C1CC=CC1.F | +55 | 157 | loss of hydrogen fluoride |
| CNC1=CC=CC1.F | +54 | 160 | loss of hydrogen fluoride |
| C/C=C\C/C(F)=N/C | +43 | 409 |  |
| C/C=C\C/C(F)=N\C | +55 | 426 |  |


CC1=NC/1=N\CF.CC1OC12C=C2

| product | reaction energy (kJ/mol) | barrier (kJ/mol) | kind |
|---|---|---|---|
| C[C@@H]1O[C@@]12[C@H]1[C@@H]2[C@]2(C)N=C2N1CF | -121 | 83 | [4+2] cycloaddition |
| C[C@@H]1O[C@]12C=C2[C@]1(C)N=C1NCF | -158 | 181 | addition |


C/C=C(/C)C1(COC)CN1

| product | reaction energy (kJ/mol) | barrier (kJ/mol) | kind |
|---|---|---|---|
| C=[NH+][C-](COC)/C(C)=C\C | +75 | 199 | ring opening |
| C/C=C(C)\C(=C/N)COC | -66 | 267 |  |
| C/C=C(C)\C(=C/OC)CN | -45 | 291 |  |
| C/C=C(C)\C(COC)=N/C | -40 | 294 |  |
| C=C/C(C)=C(/CN)COC | -31 | 309 |  |


CC[C@@H]1C[C@@H]1SC

| product | reaction energy (kJ/mol) | barrier (kJ/mol) | kind |
|---|---|---|---|
| C=C(CC)CSC | -34 | 264 |  |


CC/C(O)=[O+]/CCN

| product | reaction energy (kJ/mol) | barrier (kJ/mol) | kind |
|---|---|---|---|
| CC=[NH2+].CCC(=O)O | -78 | 171 |  |
| CC/C(O)=[O+]/[CH-]C[NH3+] | +185 | 235 | [1,3] hydrogen shift |


C/N=C/C=C(/C)NO

| product | reaction energy (kJ/mol) | barrier (kJ/mol) | kind |
|---|---|---|---|
| CN/C=C\C(C)=N\O | -40 | 27 | [1,5] hydrogen shift |